Computed barriers for different R in [R]CC(N)(F)C#N (gas phase, no zero-point energy; products apart; closed-shell steps only; lowest routes found; from a machine-learned potential, ±0.6 kcal/mol)

R = 4-methylphenyl: Cc1ccc(CC(N)(F)C#N)cc1 → Cc1ccc(C)cc1.N#CC(=N)F

| R | barrier (kcal/mol) | reaction energy (kcal/mol) |
|---|---|---|
| 4-methylphenyl | 106.6 | 25.3 |
| 4-aminophenyl | 107.1 | 26.0 |
| mercapto | 108.1 | 24.7 |
| methyl | 110.7 | 24.7 |
| fluoromethyl | 113.3 | 23.1 |